Calculated relative energies of isomers, kcal/mol (gas phase, electronic energies; best shapes found; machine-learned potential)

| isomer | energy |
|---|---|
| FC1(N=C=S)CCNS1 | 0.0 |
| F[C@]12C[C@H](NS1)C(S)=N2 | 7.9 ± 0.6 |
| C=NSC(C)(F)N=C=S | 11.0 ± 0.6 |
| F/C(CCN[S-])=N\C#[S+] | 44.3 ± 2.1 |
| FC1(/N=C/[S-])CCN=[S+]1 | 50.0 ± 0.7 |

| isomer | energy |
|---|---|
| CC(=S)C(F)CF | 0.0 |
| C=C(F)C(C)(F)S | 1.4 ± 0.5 |
| C/C(S)=C(\F)CF | 3.2 ± 0.5 |